Addition, calculated barrier (gas phase, electronic energies; relative to separate molecules; closed-shell steps only; machine-learned potential, ±4 kJ/mol)

(barrier; kJ/mol)
C=CC(S)C=C.OCOC=S>>C=CC(S)CCOCOC=S  247
C/C=C(\C)BS.OC1(F)C=NC1>>C[C@@H](BS)[C@@H](C)O[C@]1(F)C=NC1  206
C=CN1NC1C.CCC#CC=O>>CCC(=C=CO)/C=C\N1NC1C  193
CC(=N)C1CS1.O=C(Cl)N1C=C1>>C/C(NC1CN1C(=O)Cl)=C1/CS1  78
C/C(CO)=N/P.CC1=CNN1N>>C/C(CO)=N/PC1(C)CNN1N  149
C=COC(=O)Cl.NN/C(F)=C\S>>C=CO[C@@H](Cl)O[C@@](F)(C=S)NN  158
C=NC(=C)F.C[C@@H]1[C@H](O)[C@H]1Cl>>C/C(F)=N/C[C@]1(O)[C@@H](C)[C@@H]1Cl  263
CC(=S)ON.FC1=CCN1>>C[C@@](S)(ON)[C@H]1CN=C1F  72
CC(=S)ON.FC1=CCN1>>CC(S)(ON)N1CC=C1F  111
CNC#CN=O.OC1=CBCC1>>CN/C(=C\N=O)B1C=C(O)CC1  34